Loss of acetone, calculated barrier and reaction energy (electronic energies, gas phase; products apart; closed-shell steps only; from a machine-learned potential)

(barrier, reaction energy; kcal/mol)
C=NC(C)C(C)(C)O → C=NCC.CC(C)=O: 90.0 ± 0.6, 13.7 ± 0.6
C=NC(C)C(C)(C)O → C/C=N/C.CC(C)=O: 48.7 ± 0.6, 9.7 ± 0.6
C=C(C)OC(C)(OC)OC → C=C(OC)OC.CC(C)=O: 42.7 ± 0.4, 10.8 ± 0.4
BCC(C)(CC=C)OC(C)C → BCC(C)CC=C.CC(C)=O: 82.5 ± 2.1, 2.7 ± 0.8
C=NC(C)C(C)(C)O → C/C=N\C.CC(C)=O: 50.6 ± 0.6, 13.3 ± 0.6